[1,5] shift of a group, calculated reaction energy and barrier (electronic energies, gas phase; closed-shell steps only; from a machine-learned potential)

reaction energy, barrier in kcal/mol
C=C(C)N1C=C1C(N)=S → C=C(C)S/C(N)=C1C=N/1: -2.2 ± 0.6, 54.1 ± 0.7
C=CC1(O)C=NN=C1Cl → C=CC1N=NC(Cl)=C1O: -1.4 ± 0.6, 30.0 ± 0.6
B/C(NC)=C(O)/C(C)=C/C → BC(=N)/C(O)=C(/C)C(C)C: 1.5 ± 0.7, 62.4 ± 0.7
CS(=O)(=O)c1cnc[nH]1 → CC1N=CC(=S(=O)=O)N1: 30.9 ± 0.6, 79.9 ± 2.1
COC1=COC(C)C=C1N → COC1=C(N)C=COC1C: -0.6 ± 0.7, 66.0 ± 0.7
CCC(=O)C#CSC → CCC(=C=C=S)OC: 6.4 ± 0.6, 68.4 ± 0.7